Reactions found by calculation (electronic energies, gas phase; reactants and products apart; closed-shell steps only; machine-learned potential)

C[N:3]=[N+]=[N-:4].N=CCc1ccc(N)[cH:2][cH:1]1 → C[N:3]1N=[N:4][C@@H:2]2C(N)=CC=C(CC=N)[C@@H:1]21 ([3+2] cycloaddition): formed C1–N3, C2–N4; ΔE +0.01 ± 0.04 eV; Ea = 1.26 ± 0.04 eV

C[N:3]=[N+]=[N-:4].N=CCc1cc[c:1](N)[cH:2]c1 → C[N:3]1N=[N:4][C@@H:2]2C=C(CC=N)C=C[C@@:1]21N ([3+2] cycloaddition): formed C1–N3, C2–N4; ΔE +0.32 ± 0.04 eV; Ea = 1.55 ± 0.04 eV

* * *

CC(=N)[c:1]1scc[cH:2]1.C[N:3]=[N+]=[N-:4] → CC(=N)[C@@:1]12SC=C[C@@H:2]1[N:4]=N[N:3]2C ([3+2] cycloaddition): formed C1–N3, C2–N4; ΔE -0.28 ± 0.04 eV; Ea = 1.18 ± 0.04 eV

CC(=N)[c:1]1scc[cH:2]1.C[N:3]=[N+]=[N-:4] → CC(=N)[C@@:1]12SC=C[C@@H:2]1[N:3](C)N=[N:4]2 ([3+2] cycloaddition): formed C1–N4, C2–N3; ΔE -0.26 ± 0.04 eV; Ea = 1.20 ± 0.04 eV

C[C:1](c1cccs1)=[NH:2].C[N:3]=[N+]=[N-:4] → C[C:1]1(c2cccs2)[NH:2][N:3](C)N=[N:4]1 ([3+2] cycloaddition): formed C1–N4, N2–N3; ΔE -0.09 ± 0.04 eV; Ea = 1.20 ± 0.04 eV

CC(=N)c1c[cH:1][cH:2]s1.C[N:3]=[N+]=[N-:4] → CC(=N)C1=C[C@@H:1]2[C@H:2](S1)[N:3](C)N=[N:4]2 ([3+2] cycloaddition): formed C1–N4, C2–N3; ΔE -0.37 ± 0.04 eV; Ea = 1.23 ± 0.04 eV

CC(=N)c1c[cH:1]cs1.C[N:2]=[N+]=[N-] → CC(=N)C1=C[CH:1]([N:2](C)N=[N-])C=[S+]1 (addition): formed C1–N2; ΔE +1.73 ± 0.09 eV; Ea = 1.80 ± 0.04 eV

CC(=N)c1c[cH:1][cH:2]s1.CN=[N+]=[N-:3] → C/N=N/[N:3]1[C@@H:1]2C=C(C(C)=N)S[C@@H:2]21 ([2+1] cycloaddition): formed C1–N3, C2–N3; ΔE +1.17 ± 0.04 eV; Ea = 1.81 ± 0.04 eV

* * *

CO[OH:3].N=CCC[C:1]#[CH:2] → CO[O:3][C:1](CCC=N)=[CH2:2] (addition): broken O3–H4; formed C1–O3, C2–H4; ΔE -1.49 ± 0.03 eV; Ea = 2.05 ± 0.03 eV

* * *

CC(=N)c1ccc[s:1]1.C[O:2][OH:3] → CC(=N)C1=CC=C[S:1]1=[O:3].C[OH:2] (exchange): broken O2–O3, O3–H4; formed S1–O3, O2–H4; ΔE -0.81 ± 0.03 eV; Ea = 1.63 ± 0.09 eV

* * *

CO[CH:4]=[CH2:3].N=CC[c:1]1cc[c:2](Cl)cc1 → CO[C@H:4]1[C@:1]2(CC=N)C=C[C@@:2](Cl)(C=C2)[CH2:3]1 ([4+2] cycloaddition): formed C1–C4, C2–C3; ΔE +0.12 ± 0.04 eV; Ea = 1.72 ± 0.04 eV

* * *

CO[CH:4]=[CH2:3].S[CH2:1]C=[NH:2] → CO[CH:4]([NH:2]/C=[CH:1]/S)[CH3:3] (addition): broken C1–H5; formed N2–C4, H5–C3; ΔE -0.84 ± 0.02 eV; Ea = 1.56 ± 0.03 eV

CO[CH:3]=[CH2:2].N=CC[SH:1] → CO[CH:3]([S:1]CC=N)[CH3:2] (addition): broken S1–H4; formed S1–C3, H4–C2; ΔE -0.95 ± 0.02 eV; Ea = 1.69 ± 0.02 eV

CO[CH:3]=[CH2:2].SCC=[NH:1] → CO[CH2:3][CH2:2]/[N:1]=C\CS (addition): broken N1–H4; formed N1–C2, H4–C3; ΔE -0.59 ± 0.02 eV; Ea = 2.41 ± 0.02 eV

CO[CH:3]=[CH2:2].N=[CH:1]CS → CO[CH2:3][CH2:2][C:1](=N)CS (addition): broken C1–H4; formed C1–C2, H4–C3; ΔE -1.08 ± 0.02 eV; Ea = 2.46 ± 0.09 eV

CO[CH:3]=[CH2:2].N=CC[SH:1] → CO[CH2:3][CH2:2][S:1]CC=N (addition): broken S1–H4; formed S1–C2, H4–C3; ΔE -0.78 ± 0.02 eV; Ea = 2.66 ± 0.09 eV